Computed reactions, easiest found (gas phase, no zero-point energy; reactants and products apart)

reactant: CS.O=C(Cl)CB(O)O
product: CSC(=O)CB(O)O.Cl
reaction energy: -2.1 ± 0.6 kcal/mol
barrier: 26.4 ± 0.6 kcal/mol

reactant: CS.O=C(Cl)CB(O)O
product: CCl.O=C(S)CB(O)O
reaction energy: 2.0 ± 0.6 kcal/mol
barrier: 75.7 ± 0.6 kcal/mol

reactant: CS.O=C(Cl)CB(O)O
product: CSCl.O=CCB(O)O
reaction energy: 13.2 ± 0.6 kcal/mol
barrier: 79.6 ± 2.1 kcal/mol

reactant: CS.O=C(Cl)CB(O)O
product: CB(O)O.O=C(Cl)CS
reaction energy: 6.1 ± 0.6 kcal/mol
barrier: 93.0 ± 0.6 kcal/mol

reactant: CC(C)(C)CC(=O)Cl.CS
product: CSC(=O)CC(C)(C)C.Cl
reaction energy: -7.4 ± 0.7 kcal/mol
barrier: 19.5 ± 0.7 kcal/mol

reactant: CC(C)(C)CC(=O)Cl.CS
product: CSC(O)(Cl)CC(C)(C)C
reaction energy: -0.5 ± 0.7 kcal/mol
barrier: 41.4 ± 0.7 kcal/mol

reactant: CCC(=O)Cl.CO
product: CCC(=O)OC.Cl
reaction energy: -12.8 ± 0.5 kcal/mol
barrier: 14.9 ± 0.5 kcal/mol